Isomers by computed energy, kcal/mol (gas phase, no zero-point energy; best shapes found; from a machine-learned potential, ±0.7 kcal/mol)

| isomer | energy |
|---|---|
| C=COC1=C(F)C(=O)C1=C | 0.0 |
| O=C=C(F)C#CCCC=O | 10.5 |
| C#C/C(OC=C)=C(/F)C=O | 17.1 |
| C=C=C(OC=C)C(F)=C=O | 29.9 |